Calculated reaction path (electronic energies, gas phase; ±1.7 kJ/mol)

CCC([SiH3])/C(C)=C\S → CC/C=C(/C)C=S.[SiH4]

22
reactant, positions in Å
C 1.200 1.277 1.961
C 1.077 0.127 0.969
C -0.283 0.096 0.250
Si -0.803 1.715 -0.576
C -0.447 -1.103 -0.657
C -1.568 -2.031 -0.278
C 0.298 -1.392 -1.733
S 1.618 -0.519 -2.496
H 1.213 2.243 1.454
H 2.118 1.197 2.538
H 0.363 1.283 2.660
H 1.890 0.177 0.246
H 1.201 -0.823 1.493
H -1.038 -0.013 1.039
H 0.298 2.339 -1.341
H -1.239 2.686 0.447
H -1.934 1.449 -1.487
H -2.522 -1.500 -0.302
H -1.432 -2.397 0.741
H -1.636 -2.886 -0.949
H 0.095 -2.307 -2.275
H 1.491 0.642 -1.850

22
transition state, 203 kJ/mol above the reactant
C 1.483 1.316 1.733
C 1.310 -0.042 1.070
C -0.066 -0.280 0.512
Si -0.621 1.718 -0.912
C -0.430 -1.267 -0.422
C -1.781 -1.919 -0.255
C 0.253 -1.459 -1.621
S 1.491 -0.464 -2.150
H 1.468 2.120 0.996
H 2.436 1.369 2.257
H 0.688 1.510 2.454
H 2.072 -0.205 0.313
H 1.452 -0.825 1.824
H -0.853 -0.037 1.225
H -0.156 2.971 -1.559
H -1.215 2.173 0.364
H -1.668 1.088 -1.741
H -2.568 -1.163 -0.218
H -1.829 -2.490 0.672
H -2.000 -2.589 -1.084
H -0.216 -2.105 -2.357
H 0.710 0.837 -1.249

22
product, 95 kJ/mol relative to the reactant
C 1.835 0.708 1.516
C 1.489 -0.761 1.273
C 0.068 -0.947 0.853
Si -1.027 2.524 -0.837
C -0.433 -1.206 -0.372
C -1.904 -1.473 -0.564
C 0.359 -1.332 -1.594
S 1.716 -0.541 -2.012
H 1.790 1.265 0.582
H 2.839 0.800 1.926
H 1.138 1.164 2.221
H 2.168 -1.174 0.530
H 1.635 -1.316 2.203
H -0.660 -0.903 1.659
H -1.595 3.852 -1.134
H -1.243 2.211 0.587
H -1.706 1.514 -1.668
H -2.323 -0.829 -1.336
H -2.454 -1.300 0.359
H -2.072 -2.505 -0.875
H -0.075 -2.015 -2.326
H 0.414 2.522 -1.139

Changing bonds at start, saddle and product (Å; atoms numbered as listed): C3–Si4 1.89, 2.52, 4.01; S8–H22 1.33, 1.77, 3.44; Si4–H22 2.83, 1.63, 1.47


C[SiH2]Cl → C=[SiH2].Cl (loss of hydrogen chloride)

8
reactant, positions in Å
Si -0.495 0.479 -0.526
C 0.491 -0.803 0.394
Cl -0.053 2.349 0.202
H -1.942 0.284 -0.354
H -0.171 0.491 -1.962
H 1.137 -1.359 -0.284
H -0.165 -1.512 0.897
H 1.118 -0.330 1.148

8
transition state, 341 kJ/mol above the reactant
Si -0.642 -0.044 -0.756
C 0.383 -0.990 0.251
Cl 0.440 2.059 0.708
H -2.022 0.278 -0.391
H -0.199 0.492 -2.044
H 1.353 -1.321 -0.094
H -0.002 -1.481 1.135
H 0.607 0.605 0.704

8
product, 301 kJ/mol relative to the reactant
Si -0.836 -0.420 -1.016
C 0.292 -0.913 0.163
Cl 1.117 2.288 1.473
H -2.265 -0.280 -0.721
H -0.436 -0.070 -2.382
H 1.343 -1.029 -0.064
H -0.010 -1.186 1.166
H 0.715 1.209 0.895

Changing bonds at start, saddle and product (Å; atoms numbered as listed): Si1–Cl3 2.06, 2.78, 4.17; C2–H8 1.09, 1.67, 2.28; Cl3–H8 3.07, 1.46, 1.29